Calculated relative energies of isomers, kcal/mol (gas phase, no zero-point energy; best shapes found; ±0.6 kcal/mol)

FC(F)(F)NC1=NCC=CS1 < C#CCNC(=S)NC(F)(F)F < C=C=CSC(=N)NC(F)(F)F < C#CCN/C(S)=N\C(F)(F)F < C#CC/N=C(/S)NC(F)(F)F < C#CC[NH2+]/C([S-])=N/C(F)(F)F < C=C1C[NH+]1/C([S-])=N/C(F)(F)F
0, 23, 30, 34, 42, 47, 55

FC(F)C1=CCSC1 < C=CC1(C(F)F)CS1 < C=CCC(=S)C(F)F ≈ C=CC(C=S)C(F)F < C=CC(CS)=C(F)F < C=C[C-]([S+]=C)C(F)F
0, 16, 21, 21, 22, 49

NCNC(=S)NCCO < NC/N=C(/S)NCCO < NCN/C(S)=N\CCO < NC/N=C(\[S-])[NH2+]CCO < NC[NH2+]/C([S-])=N/CCO < NC[NH2+]C1([S-])NCCO1 < OCCNC1(S)NCN1
0, 19, 20, 23, 25, 28, 35

Nc1ccc(NC(=S)NBr)cc1 < Nc1ccc(N/C(S)=N\Br)cc1 < Nc1ccc([NH2+]/C([S-])=N/Br)cc1 < Nc1ccc(/N=C(\[S-])[NH2+]Br)cc1 ≈ N=C1C=CC(NC(=S)NBr)=CC1 < NC1=CC/C(=N/C(=S)NBr)C=C1
0, 5, 22, 28, 28, 30